Computed reactions and their energies (electronic energies, gas phase; products apart; closed-shell steps only; machine-learned potential)

reaction, reaction energy (kcal/mol)
CC(C)=C(O)OO>>CC(C)/C(O)=[O+]\[O-],14.2 ± 0.3
CCC(C)(OS)C(C)C>>C=C(CC)C(C)C.OS,19.2 ± 0.6
CCC(C)(OS)C(C)C>>CCC(C)([SH]=O)C(C)C,5.2 ± 0.6
CCC(C)(OS)C(C)C>>CCC(C)=C(C)C.OS,18.0 ± 0.7
CCC(C)(OS)C(C)C>>C/C=C(/C)C(C)C.OS,20.4 ± 0.6
CCC(C)(OS)C(C)C>>CC(C)C(C)(O)CCS,-16.8 ± 0.6
CCC(C)(OS)C(C)C>>C=C(CC)OS.CCC,23.4 ± 0.6
CC/C(C)=C(/C)OCF>>C=C=C(C)CC.OCF,30.1 ± 0.6
CC/C(C)=C(/C)OCF>>C/C=C(\C)CC.O=CF,-2.6 ± 0.6